Isomers by computed energy, kcal/mol (gas phase, no zero-point energy; best shapes found; ±0.7 kcal/mol)

C=CCC(O)SC(=S)NC < C=CCC(O)SC(=N)SC < CSC(=N)S[C@@H]1C[C@@H](C)O1
0.0, 7.5, 14.3